Computed activation energies (gas phase, electronic energies; relative to the pair in contact; machine-learned potential)

reactant: C=[N+]([O-])[O-].COP(=O)(OC)OCF
product: COP([O-])(C[N+](=O)[O-])(OC)OCF
barrier: 18.6 ± 0.9 kcal/mol

reactant: C=[N+]([O-])[O-].COP(=O)(OC)OCF
product: COP(=O)(OC)O[CH-]F.C[N+](=O)[O-]
barrier: 36.2 ± 0.9 kcal/mol

reactant: C=[N+]([O-])[O-].COP(=O)(OC)OCF
product: C=[N+]=O.COP(=O)([O-])OC.[O-]CF
barrier: 45.0 ± 2.2 kcal/mol

reactant: C=[N+]([O-])[O-].COP(=O)(OC)OCF
product: COP([O-])(OC)(OCF)OCN=O
barrier: 46.4 ± 0.9 kcal/mol

reactant: C=[N+]([O-])[O-].COP(=O)(OC)OCF
product: COC[N+](=O)[O-].COP([O-])OCF
barrier: 77.2 ± 2.2 kcal/mol

reactant: C=[N+]([O-])[O-].COP(=O)(OC)OCF
product: COP([O-])OC.O=[N+]([O-])COCF
barrier: 79.4 ± 2.2 kcal/mol

reactant: C=[N+]([O-])[O-].COP(=O)(OC)OCF
product: COCP(=O)(OC)OCF.O=N[O-]
barrier: 83.6 ± 0.9 kcal/mol